Calculated relative energies of isomers, kcal/mol (gas phase, electronic energies; best shapes found; machine-learned potential, ±0.6 kcal/mol)

| isomer | energy |
|---|---|
| CNC(N)C(=O)[SiH2]O | 0.0 |
| CN/C(N)=C(\O)[SiH2]O | 0.9 |
| C[NH+]([SiH2][O-])C(N)C=O | 3.2 |